Loss of ethane, calculated (gas phase, no zero-point energy; products apart; closed-shell steps only; ±0.6 kcal/mol)

reaction energy in kcal/mol
CCC1(O)NCN=C1C → CC.CC1=NCNC1=O: -2.9
CC#CSCOCC → CC.CC#CSC=O: -1.1
C=C[Si](O)(CC)CCC → C=C/[Si](O)=C/CC.CC: 51.0
CCC1(N)OCCO1 → CC.N=C1OCCO1: 12.5
CCC1(N)OCNC1=C=N → CC.N=C=C1NCOC1=N: 14.0
CCC(C)(O)CN(C)C → C/C(O)=C\N(C)C.CC: 21.4